Loss of ammonia, calculated barrier (electronic energies, gas phase; closed-shell steps only; machine-learned potential, ±0.6 kcal/mol)

barrier in kcal/mol
CC1=C(O)[Si@H](C)C[C@@]1(C)N | CC1=C[SiH](C)C(O)=C1C.N | 59.7
C[C@@H](C#N)C[C@H](C)N | C/C=C/C(C)C#N.N | 72.2
C/N=C/C(N)CC(C)=O | C=N/C=C/CC(C)=O.N | 79.5
NC(O)CNCC(=O)O | N.O=CCNCC(=O)O | 42.0
C=C(C)/C=C\C(N)O | C=C(C)/C=C\C=O.N | 41.8
CCC(CC)C(=N)N | CCC(C#N)CC.N | 65.7
N[C@H]1CNOC[C@H]1CBr | BrCC1C=CNOC1.N | 74.0
C[C@H]1CC(O)(O)[C@@](N)(O)C1 | CC1CC(=O)C(O)(O)C1.N | 38.0
N[C@H]1NC[C@](O)(Cl)[C@]1(F)Cl | N.O[C@]1(Cl)CN=C[C@@]1(F)Cl | 56.2
CC[Si@H](C)[C@H](N)O | CC[SiH](C)C=O.N | 41.4
CN[C@]1(C)CN[C@H](N)OC1 | CNC1(C)CN=COC1.N | 61.2
CCCC#CC(C)N | C=CC#CCCC.N | 73.0